Loss of ethylene: 12 computed examples (gas phase, no zero-point energy; products apart; closed-shell steps only; machine-learned potential, ±0.6 kcal/mol)

reaction energy, barrier in kcal/mol
CCO/C(C)=C(\O)NC | C=C.CNC(O)C(C)=O | +5 | 45
CCOC(C)(F)CO | C=C.CC(O)(F)CO | +15 | 68
CC[C@@]1(Cl)C=C[C@@]1(C)N | C=C.CC1(N)CC=C1Cl | +28 | 65
C=CC(C=C=CN)CC | C/C=C/C=C=CN.C=C | +21 | 60
CCB(O)C(C)(C)C | C=C.CC(C)(C)BO | +35 | 52
C=C=C(CC)CCCCF | C=C.CC#CCCCCF | +24 | 58
CCC(C(C)=O)C(O)(O)CC | C=C.CCC(O)(O)/C=C(/C)O | +34 | 65
CCO[C@@](C)(C#N)[C@H]1N=C1N | C=C.C[C@](O)(C#N)[C@H]1N=C1N | +16 | 69
CC[C@@](CN)(N=O)[C@H](C)Cl | C=C.CC(Cl)/C(CN)=N/O | +9 | 45
CCC/C(O)=C(\N)O | C=C.C=C(O)C(N)O | +28 | 61
C=C(SN=O)N(C)CC | C/N=C(\C)SN=O.C=C | +18 | 58
CCC(=S)C#CC1CO1 | C=C.S=C=C=CC1CO1 | +27 | 58